Calculated reaction path (gas phase, no zero-point energy; machine-learned potential, ±0.8 kcal/mol)

CC(C)=C(O)[BH2-][OH+]CP(C)F → CC(C)=CBOCP(C)F.O (loss of water)

Start (Å)
B -1.46 1.32 0.30
C -0.66 0.46 1.37
O 0.48 1.20 1.83
C -0.77 -0.80 1.80
C -1.87 -1.70 1.29
C 0.14 -1.42 2.82
H -2.20 0.76 -0.46
H -1.86 2.37 0.75
H 0.13 2.00 2.25
H -1.45 -2.61 0.86
H -2.48 -1.21 0.55
H -2.51 -2.01 2.12
H -0.43 -1.74 3.69
H 0.62 -2.31 2.41
H 0.91 -0.73 3.14
C 1.91 -0.08 -3.55
P 1.65 1.46 -2.61
F 2.77 1.26 -1.47
C 0.22 0.84 -1.64
O -0.19 1.82 -0.66
H 2.86 -0.02 -4.08
H 1.12 -0.17 -4.30
H 1.91 -0.96 -2.91
H -0.63 0.70 -2.30
H 0.45 -0.10 -1.13
H 0.51 1.88 0.02

Saddle point (Å), 24.9 kcal/mol above the start
B -1.33 1.47 0.21
C -0.92 0.30 1.14
O 0.96 1.34 1.74
C -0.90 -0.88 1.70
C -1.94 -1.86 1.21
C 0.04 -1.36 2.77
H -2.27 0.82 -0.30
H -1.76 2.41 0.81
H 0.61 2.06 2.27
H -1.44 -2.76 0.83
H -2.56 -1.45 0.43
H -2.57 -2.16 2.05
H -0.54 -1.61 3.66
H 0.53 -2.27 2.42
H 0.78 -0.61 3.01
C 1.89 -0.03 -3.53
P 1.57 1.50 -2.59
F 2.67 1.29 -1.42
C 0.12 0.88 -1.65
O -0.26 1.85 -0.71
H 2.85 0.04 -4.04
H 1.12 -0.14 -4.29
H 1.89 -0.91 -2.89
H -0.69 0.67 -2.36
H 0.39 -0.07 -1.17
H 0.93 1.68 0.83

Product (Å), -39.4 kcal/mol from the start
B -0.56 1.19 0.62
C -1.14 -0.24 0.69
O 2.31 0.69 1.17
C -1.27 -0.97 1.82
C -1.86 -2.35 1.79
C -0.81 -0.52 3.17
H -1.49 -0.73 -0.22
H -0.48 1.91 1.56
H 2.17 1.61 1.41
H -1.14 -3.08 2.17
H -2.17 -2.64 0.79
H -2.73 -2.40 2.45
H -1.63 -0.61 3.89
H -0.01 -1.18 3.52
H -0.44 0.49 3.17
C 1.27 0.56 -4.10
P 1.36 1.74 -2.71
F 2.54 1.02 -1.86
C -0.05 1.06 -1.76
O -0.16 1.78 -0.55
H 2.17 0.66 -4.71
H 0.41 0.82 -4.72
H 1.18 -0.47 -3.76
H -0.96 1.18 -2.36
H 0.11 -0.01 -1.58
H 2.54 0.73 0.23

Bond lengths, start to saddle to product (Å; atoms in order): B1-H7 1.20, 1.25, 2.28; C2-O3 1.43, 2.23, 3.60; O20-H26 0.98, 1.96, 3.00; C2-H7 2.41, 2.04, 1.09; O3-H26 1.94, 0.98, 0.96